Calculated barriers (gas phase, electronic energies; relative to separate molecules; closed-shell steps only; machine-learned potential, ±0.03 eV)

Start: C#C/C=C/N(C)C.CNC

| product | barrier (eV) |
|---|---|
| C=C=CC(N(C)C)N(C)C | 1.73 |

* * *

Start: CN(C)/C=C/C=O.CNC

| product | barrier (eV) |
|---|---|
| CN(C)C(/C=C\O)N(C)C | 0.52 |
| CNCC(/C=C\O)N(C)C | 2.09 |

* * *

Start: CNC.CO/C=C/N(C)C

| product | barrier (eV) |
|---|---|
| COCC(N(C)C)N(C)C | 2.42 |
| COC(CN(C)C)N(C)C | 2.48 |
| CNCC([CH-][OH+]C)N(C)C | 4.17 |
| CN.CO/C=C(\C)N(C)C | 4.38 |
| CN.CO/C(C)=C/N(C)C | 4.44 |

* * *

Start: CN(C)/C=C/P(C)C.CNC

| product | barrier (eV) |
|---|---|
| CN(C)C(CP(C)C)N(C)C | 2.35 |
| CNCC(CP(C)C)N(C)C | 3.46 |

* * *

Start: CN(C)/C=C/S.CNC

| product | barrier (eV) |
|---|---|
| CN(C)CC(S)N(C)C | 2.22 |
| CNCC(CS)N(C)C | 3.41 |

* * *

Start: CN(C)/C=C/[SiH3].CNC

| product | barrier (eV) |
|---|---|
| CN(C)/C=C/[SiH2]N(C)C.[H][H] | 1.67 |
| C=CN(C)C.CN(C)[SiH3] | 1.84 |
| C.CN[SiH2]/C=C/N(C)C | 3.35 |
| CNCC(C[SiH3])N(C)C | 3.54 |
| CN(C)CC([SiH3])N(C)C | 3.98 |

* * *

Start: CBC.CN(C)/C=C/N

| product | barrier (eV) |
|---|---|
| CB(C)C(N)CN(C)C | 0.00 |

* * *

Start: CBC.CN(C)/C=C\Br

| product | barrier (eV) |
|---|---|
| CB(C)C(CBr)N(C)C | 0.68 |
| CB(C)/C(Br)=C/N(C)C.[H][H] | 0.93 |
| C.CB/C(Br)=C/N(C)C | 1.18 |

* * *

Start: CBC.CC(=O)O/C=C/N(C)C

| product | barrier (eV) |
|---|---|
| CB(C)C(COC(C)=O)N(C)C | 0.42 |
| C=C=O.C[BH-](C)C(O)C=[N+](C)C | 3.04 |

* * *

Start: CCO.CN(C)/C=C\S

| product | barrier (eV) |
|---|---|
| CCOC(CS)N(C)C | 1.65 |
| CCOC(S)CN(C)C | 2.33 |

* * *

Start: CC/C=C/N(C)C.CCO

| product | barrier (eV) |
|---|---|
| CCCC(OCC)N(C)C | 1.58 |
| CCOC(CC)CN(C)C | 2.65 |

* * *

Start: CCO.CN(C)/C=C/C(F)(F)F

| product | barrier (eV) |
|---|---|
| CCOC(CN(C)C)C(F)(F)F | 2.93 |
| C[C@H](O)[C@@H]([CH-][NH+](C)C)C(F)(F)F | 3.37 |
| CC(O)/C=C/C(F)(F)F.CNC | 3.49 |
| CC[C@H]([C@@H](O)N(C)C)C(F)(F)F | 3.59 |